[4+2] cycloaddition, calculated barrier and reaction energy (electronic energies, gas phase; relative to the pair in contact; ±4 kJ/mol)

barrier, reaction energy in kJ/mol
CC(=O)c1ccc(C)cc1.O=[N+]=O | CC(=O)[C@@]12C=C[C@@](C)(C=C1)O[N+]2=O | 39 | +23
CC#[O+].O=CCOc1ccccc1 | CC1=[O+][C@@H]2C=C[C@@]1(OCC=O)C=C2 | 121 | +101
CC(=O)Cc1ccccc1.O=[N+]=O | CC(=O)CC1=C[C@H]2C=C[C@@H]1O[N+]2=O | 57 | +9
CC#[O+].CC(=O)c1ccc(F)cc1 | CC(=O)C1=C[C@H]2C(F)=C[C@@H]1[O+]=C2C | 77 | +62
CC(=O)c1ccc(C)cc1.O=[N+]=O | CC(=O)C1=C[C@H]2C(C)=C[C@@H]1O[N+]2=O | 44 | 0